Computed reactions and their energies (gas phase, electronic energies; products apart; closed-shell steps only; ±0.7 kcal/mol)

CC(=O)CCC(Cl)CCO
* CC(=O)CC/C=C/CO.Cl, energy change 21.2 kcal/mol  (loss of hydrogen chloride)
* C=CC(Cl)CCC(C)=O.O, energy change 13.7 kcal/mol  (loss of water)
* CCC(Cl)CCOC(C)=O, energy change -12.4 kcal/mol
* C/C(O)=C/CC(Cl)CCO, energy change 9.5 kcal/mol  ([1,3] hydrogen shift)
* C/C(O)=C\CC(Cl)CCO, energy change 13.1 kcal/mol  ([1,3] hydrogen shift)
* C[C@@]1(O)CC[C@H](Cl)[C@@H]1CO, energy change -1.4 kcal/mol
* C=O.CC(=O)CCC(C)Cl, energy change 17.9 kcal/mol  (loss of formaldehyde)